Loss of hydrogen bromide: 6 computed examples (gas phase, electronic energies; products apart; closed-shell steps only; machine-learned potential)

(barrier, reaction energy; eV)
C[C@]1(OBr)C[C@]1(C)OCCl → Br.C=C(CC(C)=O)OCCl: 0.74 ± 0.09, -1.43 ± 0.03
COC1(Br)CCCC1=N → Br.COC1=CCCC1=N: 1.36 ± 0.03, 0.59 ± 0.03
CC(C)CC(C)(Br)OF → Br.C/C(=C/C(C)C)OF: 1.88 ± 0.03, 0.81 ± 0.03
CCC(C)(Cl)Br → Br.C/C=C(\C)Cl: 2.17 ± 0.02, 0.82 ± 0.02
C=C=C1CC1(C)Br → Br.C#CC1=C(C)C1: 2.41 ± 0.02, 1.34 ± 0.02
C=C=C1CC1(C)Br → Br.C=C=C1CC1=C: 2.50 ± 0.02, 1.28 ± 0.02